Computed reactions, easiest found (gas phase, electronic energies; reactants and products apart; from a machine-learned potential)

reactant: CCOC(O)OC(N)=C=S
product: CCOC=O.NC(=O)C=S
reaction energy: -36.6 ± 0.7 kcal/mol
barrier: 15.8 ± 2.1 kcal/mol

reactant: CCOC(O)OC(N)=C=S
product: CCOC=O.NC(O)=C=S
reaction energy: -1.4 ± 0.7 kcal/mol
barrier: 30.6 ± 0.7 kcal/mol

reactant: CCOC(O)OC(N)=C=S
product: CCOC(O)OC(=N)C=S
reaction energy: -22.2 ± 0.7 kcal/mol
barrier: 42.9 ± 2.1 kcal/mol

reactant: CCOC(O)OC(N)=C=S
product: CCO.NC(=C=S)OC=O
reaction energy: +4.3 ± 0.7 kcal/mol
barrier: 48.2 ± 0.7 kcal/mol

reactant: CCOC(O)OC(N)=C=S
product: CCOC(=O)O.NC#CS
reaction energy: -9.5 ± 0.7 kcal/mol
barrier: 49.2 ± 0.7 kcal/mol

reactant: CCOC(O)OC(N)=C=S
product: CC[C@@]1(N)O[C@@H](O)OC1=S
reaction energy: -46.2 ± 0.7 kcal/mol
barrier: 56.8 ± 2.2 kcal/mol

reactant: C=CC(=C)C=C.N=NC1(F)NS1
product: C=CC1=CCN(C2(F)NS2)NC1
reaction energy: -36.0 ± 0.8 kcal/mol
barrier: 20.5 ± 0.8 kcal/mol

reactant: C=CC(=C)C=C.N=NC1(F)NS1
product: C=CC1=CCNN(C2(F)NS2)C1
reaction energy: -35.4 ± 0.8 kcal/mol
barrier: 25.7 ± 0.9 kcal/mol

reactant: C#CCNF
product: C#CC=N.F
reaction energy: -37.0 ± 0.3 kcal/mol
barrier: 47.5 ± 0.3 kcal/mol

reactant: C#CCNF
product: C#CN=C.F
reaction energy: -27.7 ± 0.4 kcal/mol
barrier: 58.9 ± 2.1 kcal/mol

reactant: C#CCNF
product: C=C=CNF
reaction energy: -0.9 ± 0.3 kcal/mol
barrier: 64.5 ± 0.5 kcal/mol

reactant: C#CCNF
product: F/C=C1/CN1
reaction energy: -34.1 ± 0.3 kcal/mol
barrier: 65.5 ± 2.0 kcal/mol